Lowest calculated barriers found (gas phase, no zero-point energy; products apart; closed-shell steps only; machine-learned potential, ±0.7 kcal/mol)

C1NOC2=C(C2)O1

| product | reaction energy (kcal/mol) | barrier (kcal/mol) | kind |
|---|---|---|---|
| C=N.O=C1CC1=O | -38.1 | 10.4 | retro-[4+2] cycloaddition |


CC/C(CC(C)(C)N)=N\C

| product | reaction energy (kcal/mol) | barrier (kcal/mol) | kind |
|---|---|---|---|
| CC/C(=C/C(C)(C)N)NC | +2.4 | 65.1 | [1,3] hydrogen shift |
| C.C=NC(=C)CC(C)(C)N | +21.5 | 83.0 | loss of methane |
| C/C=C(\CC(C)(C)N)NC | +1.1 | 90.7 | [1,3] hydrogen shift |